Isomers, calculated energies in kcal/mol (gas phase, electronic energies; best shapes found; machine-learned potential)

| isomer | energy |
|---|---|
| C=C(C)/C=[N+](\[BH2-]F)CC | 0.0 |
| CCN1BC(C)(C)C1F | 7.4 ± 0.6 |
| BN(CC)C(F)C(=C)C | 12.7 ± 0.6 |
| [BH3-]/[N+](CC)=C(/F)C(=C)C | 39.1 ± 0.6 |

---

| isomer | energy |
|---|---|
| NC#CC/C=N\C(=O)F | 0.0 |
| NC1=C=C(F)ON=CC1 | 50.1 ± 0.7 |
| C=CN([O-])C(F)=C=C=[NH2+] | 63.6 ± 0.7 |
| C=CN1OC1(F)C#CN | 67.1 ± 0.7 |

---

| isomer | energy |
|---|---|
| C1CN1 | 0.0 |
| C=[NH+][CH2-] | 21.1 ± 0.2 |
| [CH]NC | 25.5 ± 0.2 |
| [CH-]1C[NH2+]1 | 52.8 ± 0.2 |

---

| isomer | energy |
|---|---|
| BN=C1CCC(O)O1 | 0.0 |
| [BH3-][N+]#CCCC(=O)O | 13.9 ± 0.6 |
| [BH3-][N+]#CCC=C(O)O | 38.0 ± 0.6 |

---

| isomer | energy |
|---|---|
| O=CC(S)CCS | 0.0 |
| S[C@@H]1CCO[C@H]1S | 1.4 ± 0.5 |
| S=COCCCS | 5.5 ± 0.5 |
| OCC/C(S)=C/S | 9.3 ± 0.5 |
| OCCC(S)C=S | 12.1 ± 0.5 |
| C=C[C@@H](S)[C@@H](O)S | 12.2 ± 0.5 |

---

| isomer | energy |
|---|---|
| CC/C(C=C(C)C)=N\O | 0.0 |
| CC/C(C=C(C)C)=[NH+]/[O-] | 9.8 ± 0.6 |
| CCC(=C=C(C)C)NO | 27.0 ± 0.6 |

---

| isomer | energy |
|---|---|
| COC(=O)C1=NSSC1 | 0.0 |
| C[N+]1=C(C(=O)[O-])CSS1 | 19.9 ± 0.6 |
| COC(=O)/C(C=S)=N/S | 27.6 ± 0.7 |
| COC(=O)C1=CS[SH+][N-]1 | 36.9 ± 0.6 |
| COC(=O)C(C=S)N=S | 45.9 ± 2.1 |

---

| isomer | energy |
|---|---|
| CC1NC[C]NN1C | 0.0 |
| C#CNN(C)C(C)N | 3.3 ± 0.6 |
| CC(N)[N+]1(C)C=[C-]N1 | 48.0 ± 0.6 |

---

| isomer | energy |
|---|---|
| O=C(S)C1CS1 | 0.0 |
| OC1CSC1=S | 7.0 ± 0.4 |
| C=COC(=S)S | 15.2 ± 0.4 |
| S=C1OC1CS | 27.6 ± 0.4 |
| S[C@@]12O[C@@H]1CS2 | 35.9 ± 0.4 |

---

| isomer | energy |
|---|---|
| N=CCC1CCC1 | 0.0 |
| C/N=C/C1CCC1 | 4.0 ± 0.5 |
| NCC=C1CCC1 | 6.9 ± 0.5 |
| C1CC(C2CN2)C1 | 15.6 ± 0.5 |
| C1CC[C@@H]2N[C@H]2C1 | 28.5 ± 0.5 |
| C=[NH+][CH-]C1CCC1 | 39.0 ± 0.5 |
| [CH-]1[NH2+]C1C1CCC1 | 68.0 ± 0.5 |